Easiest reactions found, calculated (gas phase, no zero-point energy; products apart; from a machine-learned potential)

reaction, barrier, reaction energy (eV)
C=C(N)N=C=C(F)Cl>>NC1=N/C(=C(/F)Cl)C1,1.09 ± 0.02,-0.88 ± 0.02
C=C(N)N=C=C(F)Cl>>NC1=N[C]C(F)(Cl)C1,1.53 ± 0.03,+0.22 ± 0.02
C=C(N)N=C=C(F)Cl>>C=C=N.N#CC(F)Cl,1.76 ± 0.03,-0.07 ± 0.02
C=C(N)N=C=C(F)Cl>>C#CN.N#CC(F)Cl,2.14 ± 0.02,+0.54 ± 0.02
C=C(N)N=C=C(F)Cl>>N/C(CF)=N/C#CCl,3.63 ± 0.09,-0.30 ± 0.02
C=C(OCC)OC(C)(C)NN>>CC(C)=NN.CCOC(C)=O,0.86 ± 0.03,-0.85 ± 0.03
C=C(OCC)OC(C)(C)NN>>C=C(C)NN.CCOC(C)=O,1.20 ± 0.03,-0.34 ± 0.03
Cc1c[nH]ooo1>>C[C@@]12OON[C@@H]1O2,0.13 ± 0.02,-1.84 ± 0.02
O=NC(F)(Br)C1=CCC1>>C=CC(=C)C(F)(Br)N=O,1.52 ± 0.03,-0.30 ± 0.03
O=NC(F)(Br)C1=CCC1>>Br.O=N/C(F)=C1\C=CC1,2.10 ± 0.03,+0.67 ± 0.03
O=NC(F)(Br)C1=CCC1>>ON1[C@@]2(C=CC2)[C@]1(F)Br,2.58 ± 0.03,+0.46 ± 0.03